Computed reactions, easiest found (gas phase, electronic energies; reactants and products apart; closed-shell steps only)

product, barrier, reaction energy (kcal/mol)

Start: C/C=C\[C@@]1(OCC)C[C@H]1C
CC/C=C1/CC1C.CC=O	54.1 ± 0.4	14.8 ± 0.4
C=C(C)C(/C=C\C)OCC	62.5 ± 0.5	-6.0 ± 0.4

Start: C=C(C)C(=C)OC#CC
C=C=C(C)CC(C)=C=O	34.0 ± 0.4	-20.7 ± 0.4
C#CC(=C)C.CC=C=O	46.1 ± 0.4	3.2 ± 0.4

Start: CCOC1=CN1.FC1CSSC1
CCO[C@@]1(SC[C@@H](F)C[S-])C=[NH+]1	32.2 ± 2.2	12.0 ± 0.8

Start: CC1=[O+][BH2-]CCCC1=O
CC1=[O+][BH-]2CCCC21O	55.9 ± 0.7	-6.5 ± 0.6

Start: C/C(N)=C(/C)C(C)(O)S
CC(=O)/C(C)=C(\C)N.S	29.5 ± 0.6	0.0 ± 0.6
CC(=S)/C(C)=C(\C)N.O	38.1 ± 0.6	3.3 ± 0.6

Start: CC(CN)PCO
C=PC(C)CN.O	47.8 ± 0.5	12.4 ± 0.5
C=O.CC(P)CN	57.5 ± 0.5	22.9 ± 0.5
C=[PH](O)C(C)CN	73.8 ± 0.6	1.7 ± 0.5

Start: C[C@@H]1P[C@]1(C)O.SCC#CCl
C[C@@H]1P[C@]1(C)O/C(Cl)=C/CS	43.8 ± 0.8	-38.5 ± 0.8

Start: CP(CP)CCl
CP(Cl)CCP	62.7 ± 0.5	-16.2 ± 0.4
CCP(Cl)CP	64.2 ± 0.5	-17.6 ± 0.4
CP1CC1P.Cl	73.5 ± 0.5	18.9 ± 0.4
C=PCCl.CP	97.1 ± 0.4	32.4 ± 0.4
C/P=C\Cl.CP	98.0 ± 0.4	28.1 ± 0.4

Start: C=C[C@@]1(C(=O)F)C[C@@H](C)CO1
C[C@@H]1C[C@@]2(C(=O)F)O[C@@H]1[C@@H]2C	69.9 ± 2.1	8.0 ± 0.8

Start: CO[C@@]1(N=O)C[C@@H](S)O1
COC(O)(CC=S)N=O	41.4 ± 0.6	-8.9 ± 0.6
COC(C)(N=O)OC=S	73.8 ± 0.6	-4.8 ± 0.6

Start: CCN1CNC=CC1=O
CC[NH+]1CN=CC=C1[O-]	54.6 ± 0.6	24.8 ± 0.7
CCN1CNC=C=C1O	69.7 ± 0.6	56.2 ± 0.7
C=N/C=C\C(O)=N\CC	70.0 ± 0.6	23.8 ± 0.6
C/C=[N+]1\CNCC=C1[O-]	72.4 ± 0.6	38.2 ± 0.6
CCN1C=[NH+]CC=C1[O-]	72.4 ± 0.7	25.4 ± 0.6
CCN1CN2C=CC21O	111.5 ± 0.6	61.1 ± 0.6

Start: C=C(F)NO.CC(=N)SN
C=C(F)[NH+]([O-])C(C)(N)SN	17.0 ± 0.7	7.2 ± 0.7
CC(NC/C(F)=N\O)SN	49.8 ± 0.9	-15.3 ± 0.7